Computed reactions, easiest found (electronic energies, gas phase; reactants and products apart; from a machine-learned potential)

# C=CC(=C)C.O=Cc1ccco1
* C=C(C)[C@@H]1C[C@@H]2C=C[C@@]1(C=O)O2, barrier 22.8 ± 0.5 kcal/mol, energy change -5.3 ± 0.5 kcal/mol  ([4+2] cycloaddition)
* CC1=CC[C@@]2(C=O)OC=C[C@H]2C1, barrier 29.3 ± 0.5 kcal/mol, energy change -23.8 ± 0.5 kcal/mol  ([4+2] cycloaddition)
* CC1=CC[C@@H]2C=CO[C@]2(C=O)C1, barrier 29.5 ± 0.5 kcal/mol, energy change -23.8 ± 0.5 kcal/mol  ([4+2] cycloaddition)
* CC1=CCC(c2ccco2)OC1, barrier 31.3 ± 0.5 kcal/mol, energy change -22.2 ± 0.5 kcal/mol  ([4+2] cycloaddition)
* CC(C)=CCC(=O)c1ccco1, barrier 42.8 ± 0.5 kcal/mol, energy change -27.0 ± 0.5 kcal/mol  (addition)
* C=C=C(C)CC1C=C(C=O)OC1, barrier 58.3 ± 0.5 kcal/mol, energy change 9.5 ± 0.5 kcal/mol  (addition)

# C=CC(=C)C.O=Cc1ccc(Cl)cc1
* C=C(C)[C@@H]1C[C@]2(Cl)C=C[C@@]1(C=O)C=C2, barrier 34.9 ± 1.0 kcal/mol, energy change 7.7 ± 1.0 kcal/mol  ([4+2] cycloaddition)
* C=C(C)[C@@H]1C[C@@H]2C=C(Cl)C=CC2=CO1, barrier 37.2 ± 1.0 kcal/mol, energy change 4.3 ± 1.0 kcal/mol  ([4+2] cycloaddition)
* C=CC(=C)C[C@@H]1C=C(C=O)C=C[C@H]1Cl, barrier 51.7 ± 1.0 kcal/mol, energy change 9.7 ± 1.0 kcal/mol  (addition)

# C=CC(=C)C.C=O
* CC1=CCCOC1, barrier 25.0 ± 0.3 kcal/mol, energy change -29.0 ± 0.3 kcal/mol  ([4+2] cycloaddition)
* C=CC(=C)CCO, barrier 26.0 ± 0.3 kcal/mol, energy change -18.5 ± 0.3 kcal/mol  (addition)
* C=C=C(C)CCO, barrier 36.4 ± 0.3 kcal/mol, energy change -5.7 ± 0.3 kcal/mol  (addition)
* C/C=C(/C)CC=O, barrier 37.4 ± 0.3 kcal/mol, energy change -28.3 ± 0.3 kcal/mol  (addition)
* C=CC(C)(C)C=O, barrier 49.9 ± 0.4 kcal/mol, energy change -27.1 ± 0.3 kcal/mol  (addition)

# C=CC(=C)C.CC(=O)NC=O
* C=CC(=C)CC(C)(O)NC=O, barrier 43.0 ± 0.8 kcal/mol, energy change -3.6 ± 0.8 kcal/mol  (addition)
* C=CC(C)(C)O/C(C)=N\C=O, barrier 50.8 ± 0.8 kcal/mol, energy change 10.6 ± 0.8 kcal/mol  (addition)
* C=CC(C)(C)O/C=N\C(C)=O, barrier 52.5 ± 0.8 kcal/mol, energy change 4.2 ± 0.8 kcal/mol  (addition)
* C=C(C)C(C)O/C=N\C(C)=O, barrier 54.7 ± 0.8 kcal/mol, energy change 5.0 ± 0.8 kcal/mol  (addition)

# C=CC(=C)C.COC=O
* COC1CC(C)=CCO1, barrier 38.9 ± 0.4 kcal/mol, energy change -10.3 ± 0.4 kcal/mol  ([4+2] cycloaddition)
* COC1CC=C(C)CO1, barrier 39.5 ± 0.4 kcal/mol, energy change -10.1 ± 0.4 kcal/mol  ([4+2] cycloaddition)
* C/C=C(/C)CC(=O)OC, barrier 42.7 ± 0.4 kcal/mol, energy change -26.3 ± 0.4 kcal/mol  (addition)
* C=CC(C)(CC=O)OC, barrier 55.4 ± 0.4 kcal/mol, energy change 1.3 ± 0.4 kcal/mol
* C=CC(=C)COCOC, barrier 62.2 ± 0.4 kcal/mol, energy change 16.4 ± 0.4 kcal/mol  (addition)
* C=C(C)C(C)C(=O)OC, barrier 78.4 ± 0.5 kcal/mol, energy change -26.1 ± 0.4 kcal/mol  (addition)
* CC/C=C(/C)COC=O, barrier 79.3 ± 0.4 kcal/mol, energy change -21.3 ± 0.4 kcal/mol

# CS.O=CO
* CSC(O)O, barrier 40.3 ± 0.3 kcal/mol, energy change 2.1 ± 0.3 kcal/mol  (addition)
* CSC=O.O, barrier 44.0 ± 0.4 kcal/mol, energy change 1.7 ± 0.3 kcal/mol
* CS.O.[C-]#[O+], barrier 54.6 ± 0.3 kcal/mol, energy change 9.0 ± 0.4 kcal/mol  (loss of water)
* OC(O)CS, barrier 78.6 ± 0.4 kcal/mol, energy change -4.0 ± 0.3 kcal/mol  (addition)
* O.O=CCS, barrier 78.9 ± 0.4 kcal/mol, energy change 9.6 ± 0.4 kcal/mol
* CSC(=O)O.[H][H], barrier 79.7 ± 0.4 kcal/mol, energy change 5.3 ± 0.3 kcal/mol
* COC=O.S, barrier 83.3 ± 0.3 kcal/mol, energy change 6.5 ± 0.3 kcal/mol